Addition, calculated reaction energy (electronic energies, gas phase; relative to separate molecules; closed-shell steps only)

(reaction energy; kJ/mol)
N=CCF.NN → NNC(N)CF: -91 ± 2
CBC.N=COc1ccccc1 → CB(C)C1C=CCC=C1OC=N: -4 ± 4
C=CC(=C)OC.N=CCN → C=C(OC)[C@H](C)[C@H](N)C=N: -98 ± 3
C=CC=C.CC(=O)OC=N → C=CC(C)OC(=C)OC=N: 57 ± 3
C=COC.N=CO → COC(C)/N=C\O: -90 ± 2
CCO.N=CCC(=O)O → N=CCC(O)(O)CCO: 2 ± 3